Reactions found by calculation (gas phase, electronic energies; relative to the pair in contact; products in contact; from a machine-learned potential, ±0.6 kcal/mol)

CP(C)C1[O:1][CH2:2]1.[BH4-:3] → CP(C)C([O-:1])[CH3:2].[BH3:3] (exchange): broken O1–C2, B3–H4; formed C2–H4; barrier 18.8 kcal/mol, energy change -2.3 kcal/mol

C1OC1[C:1](=[O:2])[OH:3].O=[N+:4]=[O:5] → C1OC1[C:1]#[O+:3].[O-][N+:4](=[O:2])[OH:5] (exchange): broken C1–O2, O3–H6; formed O2–N4, H6–O5; barrier 28.7 kcal/mol, energy change 18.3 kcal/mol

O=C(O)[CH:1]1CO1.O=[N+:2]=O → O=C(O)[C:1]1=[O+]C1.O=[NH+:2][O-] (hydrogen transfer between molecules): broken C1–H3; formed H3–N2; barrier 37.1 kcal/mol, energy change 15.2 kcal/mol

O=C(O)[CH:2]1O[CH2:1]1.O=[N+:4]=[O:3] → O=C(O)[CH:2]1O[CH2:1][O:3][N+:4]1=O (two become one): broken C1–C2; formed C1–O3, C2–N4; barrier 40.4 kcal/mol, energy change -34.1 kcal/mol

O=[N+:4]([O-])[CH:3]1[CH2:1][O:2]1.[Cl-:5] → O=[N:4][O-].[CH2:1]([CH:3]=[O:2])[Cl:5] (exchange): broken C1–O2, C3–N4; formed C1–Cl5; barrier 10.4 kcal/mol, energy change -11.1 kcal/mol

O=[N+:2]([O-])[CH:1]1CO1.[Cl-:3] → C1O[CH:1]1[Cl:3].O=[N:2][O-] (substitution at carbon): broken C1–N2; formed C1–Cl3; barrier 35.0 kcal/mol, energy change 12.9 kcal/mol

O=[N+]([O-])[CH:2]1O[CH2:1]1.[Cl-:3] → [O-][N+]([O-])=[CH:2]O[CH2:1][Cl:3] (two become one): broken C1–C2; formed C1–Cl3; barrier 49.4 kcal/mol, energy change 14.7 kcal/mol